Substituent effects on [R][SiH2]Cl with phosphaethene, computed (gas phase, no zero-point energy; relative to separate molecules; lowest routes found; ±0.4 kcal/mol)

R = methylthio: C=P.CS[SiH2]Cl → CS[SiH2]PCCl

| R | barrier (kcal/mol) | reaction energy (kcal/mol) |
|---|---|---|
| trifluoromethyl | 38.4 | -0.1 |
| amino | 40.8 | 5.0 |
| fluoromethyl | 42.6 | 1.0 |
| H | 42.6 | 0.8 |
| methylthio | 43.5 | 1.6 |
| propargyl | 44.8 | 2.8 |
| ethyl | 47.4 | 2.4 |